Computed reactions, easiest found (gas phase, no zero-point energy; relative to separate molecules; products apart, ions in contact; closed-shell steps only; machine-learned potential)

Start: C=C=C(Cl)C(C)NC

| product | barrier (kcal/mol) | reaction energy (kcal/mol) |
|---|---|---|
| CC1C(Cl)=[C-]C[NH+]1C | 36 ± 1 | +34 ± 1 |
| C=C/C(Cl)=C/C.C=N | 50 ± 1 | +1 ± 1 |
| C/C=N/C.CC#CCl | 53 ± 1 | +23 ± 1 |
| C/C=N\C.CC#CCl | 56 ± 1 | +26 ± 1 |
| C.C=C=C(Cl)/C=N/C | 108 ± 1 | +17 ± 1 |


Start: CC[C@@]1(N)C[C@H](S)[C@H]1Cl

| product | barrier (kcal/mol) | reaction energy (kcal/mol) |
|---|---|---|
| C=C(N)CC.S/C=C\Cl | 71 ± 2 | +19 ± 1 |


Start: CSNN(C)C.C[C@@H]1S[C@@]1(N)F

| product | barrier (kcal/mol) | reaction energy (kcal/mol) |
|---|---|---|
| C[C@H](SCSNN(C)C)[C@H](N)F | 63 ± 2 | -22 ± 1 |


Start: C[S+]=C(C)C

| product | barrier (kcal/mol) | reaction energy (kcal/mol) |
|---|---|---|
| C=[S+]C(C)C | 58 ± 1 | +16 ± 1 |
| C.C=C=[S+]C | 71 ± 1 | +45 ± 1 |


Start: C#CC(C)(C)C(=C)S

| product | barrier (kcal/mol) | reaction energy (kcal/mol) |
|---|---|---|
| C=C=C(C)C.C=C=S | 48 ± 1 | +21 ± 1 |
| C#CC(C)(C)C(C)=S | 57 ± 1 | -4 ± 1 |
| C#CC(C)(C)C1CS1 | 59 ± 2 | -3 ± 1 |
| C#CS.C=C=C(C)C | 71 ± 1 | +37 ± 1 |
| C#CC(C)(C)C#C.S | 86 ± 1 | +36 ± 1 |


Start: CCCC(CO)ONSN

| product | barrier (kcal/mol) | reaction energy (kcal/mol) |
|---|---|---|
| CCCC(CO)ON=S.N | 44 ± 1 | +11 ± 1 |
| CC/C=C/CO.NSNO | 69 ± 1 | +19 ± 1 |


Start: CCBOC/C(C=S)=C/NC

| product | barrier (kcal/mol) | reaction energy (kcal/mol) |
|---|---|---|
| CCBOCC(/C=N/C)=C/S | 10 ± 1 | +8 ± 1 |
| CCB1OCC(CNC)=CS1 | 45 ± 1 | -27 ± 1 |
| CCB1OC/C(=C\S)C1NC | 68 ± 1 | -5 ± 1 |
| C.CCBOCC(=C=S)C=N | 86 ± 1 | +25 ± 1 |


Start: CC[C@@](O)(P)/N=C/[C@@H](C)O

| product | barrier (kcal/mol) | reaction energy (kcal/mol) |
|---|---|---|
| CCC(=P)/N=C/C(C)O.O | 51 ± 1 | +10 ± 1 |
| CCC(=O)/N=C/C(C)O.P | 52 ± 1 | +5 ± 1 |
| CC[C@@]1(O)PN1C[C@@H](C)O | 59 ± 1 | +3 ± 1 |
| C=C/C=N/C(O)(P)CC.O | 73 ± 1 | +15 ± 1 |
| CC(O)C=N.CCC(=O)P | 78 ± 1 | +11 ± 1 |
| CC.CC(O)/C=N/C(=O)P | 85 ± 1 | +9 ± 1 |